Easiest reactions found, calculated (gas phase, no zero-point energy; products apart; ±2 kJ/mol)

reaction, barrier, reaction energy (kJ/mol)
N[C@H](S)[C@@H]1NOCO1>>[NH3+][C@H]([S-])[C@@H]1NOCO1,126,74
N[C@H](S)[C@@H]1NOCO1>>N=CC1NOCO1.S,211,85
N[C@H](S)[C@@H]1NOCO1>>N=CC(NS)OCO,257,-54
N[C@H](S)[C@@H]1NOCO1>>N/C=C1\NOCO1.S,261,94